Loss of acetylene, calculated barrier and reaction energy (gas phase, electronic energies; products apart; closed-shell steps only; from a machine-learned potential, ±0.6 kcal/mol)

(barrier, reaction energy; kcal/mol)
C=COC(=C)OC(=S)CC | C#C.C=C(O)OC(=S)CC | 82.5 | 31.1
C#C[C@@H](N)C[C@@H](C)CO | C#C.CC(/C=C/N)CO | 78.3 | 22.8
C=CC(/N=N/C)ON | C#C.CN/N=C/ON | 64.4 | 37.1
C=CN([SiH3])C(=N)N | C#C.NC(N)=N[SiH3] | 74.0 | 33.5
C=CO/N=C\C1CC1 | C#C.O=NCC1CC1 | 79.9 | 49.6
C#CCC1=C(C)CCOC1C | C#C.C=C1C(C)=CCOC1C | 86.8 | 23.4
C=CSC(=C)C(=O)C1=CC1 | C#C.CC(=S)C(=O)C1=CC1 | 61.4 | 34.4
C=COC(=C)OC(=S)CC | C#C.CCC(=S)OC(C)=O | 55.4 | 10.5
C=COC1=C(C)C1C(C)(F)F | C#C.CC(=C=O)CC(C)(F)F | 63.4 | -5.0
C#C[C@@H](N)C[C@@H](C)CO | C#C.CC(CO)CC=N | 73.0 | 21.3